Calculated reactions (electronic energies, gas phase; closed-shell steps only)

reaction, barrier (kcal/mol)
BPC1OS1 -> B/P=C/OS | 39.6 ± 0.4
BPC1OS1 -> [BH2-]1OC=[S+]P1 | 40.6 ± 2.0
BPC1OS1 -> B/P=C/SO | 43.1 ± 0.3
BPC1OS1 -> B/P=C\SO | 44.0 ± 0.3
CC(CCCN)O[N+](=O)[O-] -> C/C=C/CCN.O=[N+]([O-])O | 46.0 ± 0.7
CC(CCCN)O[N+](=O)[O-] -> CC(=O)CCCN.O=NO | 46.3 ± 0.8
CC(CCCN)O[N+](=O)[O-] -> C=CCCCN.O=[N+]([O-])O | 46.5 ± 0.7
CP1OCC(C)(C)/C1=C\F -> C/P=C(\CF)C(C)(C)C=O | 90.6 ± 0.7